Computed reactions, easiest found (electronic energies, gas phase; products apart; closed-shell steps only; machine-learned potential)

Reactions of CN(C)CC(O)CN
- CN(C)/C=C\CN.O: barrier 3.24 ± 0.02 eV, ΔE 0.75 ± 0.02 eV  (loss of water)
- CN(C)C/C=C/N.O: barrier 3.40 ± 0.02 eV, ΔE 0.53 ± 0.02 eV  (loss of water)
- CN.CN(C)CC=O: barrier 3.74 ± 0.09 eV, ΔE 0.88 ± 0.02 eV  (loss of methylamine)
- CN(C)C.NCC=O: barrier 4.00 ± 0.03 eV, ΔE 0.78 ± 0.02 eV

Reactions of C[C@H]1CN(CO)[C@@H](N)O1
- C=O.C[C@H]1CN[C@@H](N)O1: barrier 2.01 ± 0.03 eV, ΔE 0.88 ± 0.03 eV  (loss of formaldehyde)
- C=NCC(C)OC=N.O: barrier 2.68 ± 0.03 eV, ΔE 0.87 ± 0.03 eV  (loss of water)
- CC(O)CN(C=N)CO: barrier 2.77 ± 0.03 eV, ΔE 0.04 ± 0.03 eV
- C/C=C/N(CO)C(N)O: barrier 3.69 ± 0.03 eV, ΔE 0.29 ± 0.03 eV
- C/C=C\N(CO)C(N)O: barrier 3.96 ± 0.03 eV, ΔE 0.52 ± 0.03 eV
- C=N[C@@H](N)O[C@@H](C)CO: barrier 4.03 ± 0.03 eV, ΔE 0.66 ± 0.03 eV

Reactions of CCC(O)(Cl)C1CC1
- CCC(=O)C1CC1.Cl: barrier 1.26 ± 0.02 eV, ΔE 0.24 ± 0.02 eV  (loss of hydrogen chloride)
- C/C=C(\O)C1CC1.Cl: barrier 1.57 ± 0.02 eV, ΔE 0.82 ± 0.02 eV  (loss of hydrogen chloride)
- CC(O)(CCl)C1CC1: barrier 2.87 ± 0.02 eV, ΔE 0.16 ± 0.02 eV
- C/C=C(/Cl)C1CC1.O: barrier 3.35 ± 0.02 eV, ΔE 0.82 ± 0.02 eV  (loss of water)
- CCC(Cl)=C1CC1.O: barrier 3.57 ± 0.02 eV, ΔE 1.19 ± 0.02 eV  (loss of water)
- CC.O=C(Cl)C1CC1: barrier 3.85 ± 0.02 eV, ΔE 0.28 ± 0.02 eV  (loss of ethane)

Reactions of C=CN(CC(C)=O)SSC
- C=C(C)OC/C=N/SSC: barrier 2.36 ± 0.03 eV, ΔE 0.61 ± 0.03 eV  ([3,3] sigmatropic shift)
- C=C(C)OC/C=N\SSC: barrier 2.50 ± 0.03 eV, ΔE 0.61 ± 0.03 eV  ([3,3] sigmatropic shift)
- C=C1CN(SSC)C(C)O1: barrier 2.69 ± 0.03 eV, ΔE 0.16 ± 0.03 eV
- C=C1CN(SSC)CCO1: barrier 2.94 ± 0.03 eV, ΔE 0.23 ± 0.03 eV
- C=CN(/C=C(\C)O)SSC: barrier 2.98 ± 0.03 eV, ΔE 0.54 ± 0.03 eV  ([1,3] hydrogen shift)
- CCC1N(CC(C)=O)S1=S: barrier 3.08 ± 0.03 eV, ΔE 0.49 ± 0.03 eV
- C=C(C)O.C=C=NSSC: barrier 3.29 ± 0.03 eV, ΔE 1.52 ± 0.03 eV

Reactions of NCOC1=NC1
- C=N.O=C1CN1: barrier 1.13 ± 0.02 eV, ΔE 0.57 ± 0.02 eV
- C=N.CN=C=O: barrier 1.72 ± 0.02 eV, ΔE -0.99 ± 0.02 eV
- N#CCOCN: barrier 2.87 ± 0.09 eV, ΔE -1.28 ± 0.02 eV
- C1NC2(CN2)O1: barrier 3.14 ± 0.02 eV, ΔE 0.39 ± 0.02 eV

Reactions of CC1=C(C(=O)O)COCS1
- C=C(C(=O)O)C(C)=S.C=O: barrier 1.64 ± 0.03 eV, ΔE 1.32 ± 0.03 eV  (retro-[4+2] cycloaddition)
- C=C1SCOCC1=C(O)O: barrier 1.68 ± 0.03 eV, ΔE 1.14 ± 0.03 eV  ([1,5] hydrogen shift)
- CC1=CCOCS1.O=C=O: barrier 2.62 ± 0.03 eV, ΔE -0.13 ± 0.03 eV  (loss of carbon dioxide)
- C=C1SCOCC1=C=O.O: barrier 2.67 ± 0.03 eV, ΔE 1.82 ± 0.03 eV  (loss of water)

Reactions of CSC(C)C(C)(C)O
- C=C(C)C(C)SC.O: barrier 3.05 ± 0.02 eV, ΔE 0.73 ± 0.02 eV  (loss of water)
- CSC(C)=C(C)C.O: barrier 3.07 ± 0.02 eV, ΔE 0.66 ± 0.03 eV  (loss of water)
- C=CC(C)(C)O.CS: barrier 3.26 ± 0.09 eV, ΔE 1.11 ± 0.03 eV  (loss of methanethiol)
- CC(C)=O.CCSC: barrier 3.76 ± 0.02 eV, ΔE 0.52 ± 0.02 eV  (loss of acetone)
- C=CC(C)(C)SC.O: barrier 3.88 ± 0.02 eV, ΔE 0.71 ± 0.02 eV  (loss of water)
- C.CSC(C)C(C)=O: barrier 3.90 ± 0.03 eV, ΔE 0.32 ± 0.02 eV  (loss of methane)

Reactions of C[C@H]1C(=O)[C@@]1(F)S
- C/C=C(\O)C(F)=S: barrier 0.60 ± 0.02 eV, ΔE -1.44 ± 0.02 eV
- C/C=C(/F)S.[C-]#[O+]: barrier 1.34 ± 0.02 eV, ΔE -1.00 ± 0.02 eV  (retro-[2+1] cycloaddition)
- CC1C(=O)C1=S.F: barrier 2.31 ± 0.02 eV, ΔE 0.72 ± 0.02 eV  (loss of hydrogen fluoride)
- CC1=C(S)C1=O.F: barrier 2.44 ± 0.02 eV, ΔE -0.03 ± 0.02 eV  (loss of hydrogen fluoride)

Reactions of C=CP(N)CC
- C/C=P\N.C=C: barrier 2.26 ± 0.02 eV, ΔE 1.12 ± 0.02 eV  (loss of ethylene)
- C=C[PH]1(N)CC1: barrier 3.26 ± 0.02 eV, ΔE 2.16 ± 0.02 eV
- CCP1NC1C: barrier 3.51 ± 0.02 eV, ΔE 0.40 ± 0.02 eV
- C=C.CCP=N: barrier 3.53 ± 0.02 eV, ΔE 1.30 ± 0.02 eV  (loss of ethylene)
- C=CP=N.CC: barrier 3.76 ± 0.02 eV, ΔE 1.12 ± 0.02 eV  (loss of ethane)

Reactions of O=C1CCC(N=S)C2=CCP12
- C=CC1=PC(=O)CCC1N=S: barrier 0.95 ± 0.09 eV, ΔE -0.02 ± 0.09 eV  (ring opening)
- O=C1CCC2=NS[C@H]3CP1[C@@H]23: barrier 1.87 ± 0.09 eV, ΔE -1.88 ± 0.09 eV
- O=C1CC/C(=N/S)C2=CCP12: barrier 2.25 ± 0.09 eV, ΔE -0.89 ± 0.09 eV  ([1,3] hydrogen shift)
- O=C1CC/C(=N\S)C2=CCP12: barrier 2.27 ± 0.09 eV, ΔE -0.81 ± 0.09 eV  ([1,3] hydrogen shift)
- O=C=CCC(N=S)C1=PCC1: barrier 2.51 ± 0.09 eV, ΔE 0.88 ± 0.09 eV

Reactions of C=C(N)C(C)NCC
- C/C=C(/C)N.CC=N: barrier 2.49 ± 0.03 eV, ΔE 0.60 ± 0.02 eV
- CCNC(C)C(C)=N: barrier 2.86 ± 0.02 eV, ΔE -0.05 ± 0.02 eV  ([1,3] hydrogen shift)
- C=CC(=C)N.CCN: barrier 3.37 ± 0.02 eV, ΔE 0.88 ± 0.02 eV
- C[C@H]1NCC[C@@]1(C)N: barrier 3.60 ± 0.02 eV, ΔE -0.48 ± 0.02 eV

Reactions of CC1=C(Cl)OCC=N1
- C=C/N=C(/C)C(=O)Cl: barrier 1.18 ± 0.02 eV, ΔE -0.19 ± 0.02 eV  (ring opening)
- CC1=NC=COC1Cl: barrier 2.06 ± 0.02 eV, ΔE -0.28 ± 0.02 eV  ([1,5] hydrogen shift)
- CC1N=C[CH-][O+]=C1Cl: barrier 2.13 ± 0.03 eV, ΔE 1.38 ± 0.03 eV  (hydrogen shift)
- CC1=NC[C@H]2O[C@@]12Cl: barrier 3.05 ± 0.02 eV, ΔE 0.21 ± 0.02 eV